Isomers by computed energy, kJ/mol (gas phase, no zero-point energy; best shapes found; ±3 kJ/mol)

isomer,energy
C/C=C/SC(O)C(=O)CC,0
C/C=C1/O[C@@H](C)CS[C@H]1O,9
C/C=C(\C=O)OC(C)CS,49
C=CCSC(O)/C(O)=C\C,71

isomer,energy
CC[Si](C)(C)OS(=O)(=O)O,0
C[Si](C)(C)OCOS(=O)O,85
C[Si](C)(C)COS(=O)(=O)O,160
C[Si](C)(C)C[OH+]S(=O)(=O)[O-],224
C[Si](C)(C)OS1(=O)(O)CO1,301
C[Si](C)(C)C1OS1(=O)(O)O,404